Computed reactions and their energies (electronic energies, gas phase; products apart; closed-shell steps only; ±0.02 eV)

**CC[C@@](C)(O)[C@@H](C)F**
→ C=C(CC)C(C)F.O: energy change 0.74 eV
→ C/C=C(\C)C(C)F.O: energy change 0.69 eV
→ CC/C(C)=C(\C)F.O: energy change 0.64 eV
→ C.CCC(=O)C(C)F: energy change 0.44 eV
→ CC.CC(=O)C(C)F: energy change 0.54 eV
→ CCC(C)=O.CCF: energy change 0.57 eV
→ C=C(O)C(C)F.CC: energy change 1.03 eV

**C/C=C1/CC=NC=N1**
→ C=C/N=C\N=C=CC: energy change 1.34 eV
→ C=CC1=[NH+][CH-]N=CC1: energy change 0.84 eV
→ C=C1N=CN=CC1C: energy change 0.06 eV
→ C/C=C1\N=CN2CC12: energy change 0.71 eV
→ C=C[C@@]12C[C@@H]1NC=N2: energy change 0.60 eV
→ C=CC1=NCN=CC1: energy change 0.11 eV